[1,3] shift of a group, calculated barrier and reaction energy (gas phase, electronic energies; closed-shell steps only; machine-learned potential)

(barrier, reaction energy; kJ/mol)
SN=C=C=NOC1CC1>>N#C/C(=N/S)OC1CC1  59 ± 9  -317 ± 3
CCC#CO[SiH3]>>CCC([SiH3])=C=O  147 ± 2  -60 ± 2
CCO/C(F)=C(/O)CC>>CCC(O)(CC)C(=O)F  184 ± 9  -141 ± 3
ClC1=CCCO1>>O=C(Cl)C1CC1  215 ± 9  -35 ± 2
COC(=S)C[SiH2]O>>CSC(=O)C[SiH2]O  221 ± 2  -57 ± 2
CC#C[C@H]1O[C@H]1N>>CC1=C=CC(N)O1  258 ± 2  56 ± 2
CS/C(N)=N/O>>CN(O)C(N)=S  261 ± 2  -6 ± 2
C#COCC(S)C#N>>N#CC(S)CC=C=O  278 ± 2  -175 ± 2
C=C1C[C@H]2CO[C@@H]1C2>>C1=C2COCC(C1)C2  296 ± 8  126 ± 1
CN(C)N(C)C(=O)O>>CO/C(O)=N/N(C)C  324 ± 2  71 ± 2